Isomers by computed energy, kJ/mol (gas phase, electronic energies; best shapes found; from a machine-learned potential, ±3 kJ/mol)

isomer,energy
NC(=O)CC(=O)C(F)(F)F,0
NC(=O)/C=C(/O)C(F)(F)F,42
N=C(O)CC(=O)C(F)(F)F,60